Computed reactions, easiest found (gas phase, electronic energies; products apart; ±0.02 eV)

{
 "reactant": "C=CC(O)(O)CF",
 "reactions_ev": [
  {
   "product": "C=CC(=O)CF.O",
   "barrier": 2.0,
   "reaction_energy": 0.39,
   "type": "loss of water"
  },
  {
   "product": "C=CC(=O)CO.F",
   "barrier": 2.85,
   "reaction_energy": 0.21,
   "type": "loss of hydrogen fluoride"
  },
  {
   "product": "C[C@H]1O[C@]1(O)CF",
   "barrier": 2.98,
   "reaction_energy": 0.45
  },
  {
   "product": "OC1(O)CC1CF",
   "barrier": 3.47,
   "reaction_energy": 0.42
  },
  {
   "product": "C=C.O=C(O)CF",
   "barrier": 3.48,
   "reaction_energy": 0.19,
   "type": "loss of ethylene"
  },
  {
   "product": "C=C=C(O)CF.O",
   "barrier": 3.49,
   "reaction_energy": 1.47,
   "type": "loss of water"
  }
 ]
}
{
 "reactant": "OC1(Cl)OCNCO1",
 "reactions_ev": [
  {
   "product": "Cl.O=C1OCNCO1",
   "barrier": 0.51,
   "reaction_energy": -0.12,
   "type": "loss of hydrogen chloride"
  },
  {
   "product": "O=C(O)OCNCCl",
   "barrier": 0.95,
   "reaction_energy": -0.8
  },
  {
   "product": "C=N.C=O.O=C(O)Cl",
   "barrier": 1.82,
   "reaction_energy": 1.41
  },
  {
   "product": "O=C(Cl)OCNCO",
   "barrier": 1.98,
   "reaction_energy": -0.23
  }
 ]
}